Calculated reactions, lowest barriers found (gas phase, no zero-point energy; products apart; machine-learned potential)

**CC/C=C1\OC1F**

| product | barrier (kcal/mol) | reaction energy (kcal/mol) |
|---|---|---|
| C#CCC.O=CF | 47 ± 1 | -3 ± 1 |
| CC/C=C\C(=O)F | 65 ± 2 | -46 ± 1 |